[4+2] cycloaddition: 6 computed examples (electronic energies, gas phase; relative to separate molecules)

reaction energy in kJ/mol
- C=C1ONC1=C=S.O=C(Cl)/N=N/Br → O=C(Cl)N1C(=S)C2=C(CN1Br)ON2: -151 ± 4
- C=CC(=S)N=S.CCSSC#N → C=CC1=NSC(SSCC)=NS1: -180 ± 9
- C=C(F)C1=C2CN2O1.CCC#CF → CCC1=C(F)CC(F)=C2ON3CC123: -465 ± 4
- Cc1ccc[nH]1.O=CN1SC1F → C[C@]12C=C[C@H](N1)[C@H](N1S[C@@H]1F)O2: 41 ± 4
- C=CC(=S)N=S.CCSSC#N → CCSSC1=NSC(N=S)=CC1: -116 ± 9
- C=C1CC1=C.C=C1N2OC12C → C[C@]12ON1[C@@]21CCC2=C(C2)C1: -156 ± 3